Calculated reactions, lowest barriers found (gas phase, no zero-point energy; products apart; closed-shell steps only; from a machine-learned potential)

C/N=C1\OC1(C)C

| product | barrier (kJ/mol) | reaction energy (kJ/mol) | kind |
|---|---|---|---|
| CN1C(=O)C1(C)C | 105 ± 2 | -14 ± 2 | [1,3] shift of a group |

CNCOC(C)(CBr)CC#N

| product | barrier (kJ/mol) | reaction energy (kJ/mol) | kind |
|---|---|---|---|
| C=C(CBr)OCNC.C=C=N | 294 ± 3 | 189 ± 3 |  |
| C=C(CBr)CC#N.CNCO | 305 ± 3 | 70 ± 3 |  |
| C=N.COC(C)(CBr)CC#N | 361 ± 3 | 85 ± 3 |  |
| CNCOC1(CBr)C[C]NC1 | 403 ± 3 | 171 ± 3 |  |
| CNCO[C@@]1(C)C[C]N[C@@H]1Br | 412 ± 3 | 165 ± 3 |  |

C/C(=C/O)C(=O)C(C)(N)O

| product | barrier (kJ/mol) | reaction energy (kJ/mol) | kind |
|---|---|---|---|
| C/C(C=O)=C(/O)C(C)(N)O | 21 ± 3 | 14 ± 3 | [1,5] hydrogen shift |
| CC(=O)C(=O)/C(C)=C\O.N | 210 ± 3 | 48 ± 3 | loss of ammonia |

C[C@@H]1CC[Si@@H]1O

| product | barrier (kJ/mol) | reaction energy (kJ/mol) | kind |
|---|---|---|---|
| CCC(C)[SiH]=O | 242 ± 2 | 70 ± 2 |  |
| CCCC[SiH]=O | 243 ± 2 | 65 ± 2 |  |
| C=[Si](O)C(C)C | 357 ± 9 | 74 ± 2 |  |
| CCC/C=[SiH]\O | 385 ± 2 | 116 ± 2 |  |

C[C@@H]1[C@@H]2N[C@]12SC#N

| product | barrier (kJ/mol) | reaction energy (kJ/mol) | kind |
|---|---|---|---|
| C/C=C/C(=N)SC#N | 114 ± 2 | -200 ± 2 |  |
| C/C=C(/C=N)SC#N | 117 ± 3 | -181 ± 2 |  |
| C/C=C\N[C]SC#N | 146 ± 2 | -80 ± 2 |  |
| CC(N=C=S)C1=CN1 | 235 ± 3 | 43 ± 2 |  |
| CC1=C2NC12.N=C=S | 279 ± 3 | 156 ± 2 |  |

C[C@@H](C#N)[C@]1(C)CCC1=O

| product | barrier (kJ/mol) | reaction energy (kJ/mol) | kind |
|---|---|---|---|
| C=C(C)C(C)C#N.C=C=O | 223 ± 3 | 107 ± 3 | retro-[2+2] cycloaddition |
| C=C.CC(=C=O)C(C)C#N | 227 ± 3 | 134 ± 3 | retro-[2+2] cycloaddition |
| C=C1CCC1=O.CC=C=N | 289 ± 3 | 224 ± 3 |  |
| C=C(CCC=O)C(C)C#N | 323 ± 3 | 22 ± 3 |  |
| C[C@@H](C#N)[C@]1(C)C[C@H]1C=O | 330 ± 3 | 31 ± 3 |  |
| C[C@H]1C(=N)OC2=CC[C@]21C | 343 ± 3 | 119 ± 3 |  |

CN(N)CC(=N)N=O

| product | barrier (kJ/mol) | reaction energy (kJ/mol) | kind |
|---|---|---|---|
| CN1C/C(=N/[O-])N[NH2+]1 | 226 ± 2 | 181 ± 2 | ring closure (ring of 5) |
| C/N=C/C(=N)N=O.N | 249 ± 9 | -42 ± 9 | loss of ammonia |
| C/N=C\C(=N)N=O.N | 254 ± 9 | -24 ± 9 | loss of ammonia |

CC1=NCN1N(C)O

| product | barrier (kJ/mol) | reaction energy (kJ/mol) | kind |
|---|---|---|---|
| C=N/C(C)=N/N(C)O | 87 ± 2 | -25 ± 2 | ring opening |
| C=N/C(C)=N\N(C)O | 172 ± 2 | -30 ± 2 | ring opening |
| CC1=NCN1.CN=O | 179 ± 2 | 41 ± 2 |  |
| C=NO.CC1=NCN1 | 191 ± 2 | -13 ± 2 |  |

C=C=C(O)CN

| product | barrier (kJ/mol) | reaction energy (kJ/mol) | kind |
|---|---|---|---|
| C=CC(=O)CN | 203 ± 2 | -103 ± 2 | [1,3] hydrogen shift |
| C=CC1(O)CN1 | 229 ± 2 | -13 ± 2 |  |
| C=N.CC#CO | 239 ± 2 | 133 ± 2 |  |
| OC1=CCNC1 | 292 ± 2 | -92 ± 2 |  |
| CC1=C(O)CN1 | 315 ± 2 | -5 ± 2 |  |
| C=C=CO.C=N | 349 ± 2 | 112 ± 2 |  |
| C=C=C=CN.O | 355 ± 2 | 72 ± 2 | loss of water |
| C=C=C=O.CN | 437 ± 2 | 93 ± 2 | loss of methylamine |

NCC/C(CP)=N/CO

| product | barrier (kJ/mol) | reaction energy (kJ/mol) | kind |
|---|---|---|---|
| C=O.N=C(CP)CCN | 186 ± 3 | 71 ± 3 | loss of formaldehyde |
| C=C(CP)NCO.C=N | 190 ± 3 | 98 ± 3 |  |
| C=C/C(CP)=N/CO.N | 255 ± 3 | 58 ± 3 | loss of ammonia |
| C/C(CCN)=N\COP | 351 ± 3 | -26 ± 3 |  |
| C/C(CP)=N/CO.C=N | 441 ± 3 | 90 ± 3 |  |

NC1=CPCC1

| product | barrier (kJ/mol) | reaction energy (kJ/mol) | kind |
|---|---|---|---|
| NC12CCP1C2 | 218 ± 2 | 67 ± 2 |  |
| NC1(C=P)CC1 | 273 ± 9 | 144 ± 2 | [1,3] shift of a group |
| N=C1CCPC1 | 284 ± 2 | 3 ± 2 | [1,3] hydrogen shift |
| NC1C=PCC1 | 378 ± 9 | 27 ± 2 | [1,3] hydrogen shift |
| CCPC=C=N | 422 ± 2 | 101 ± 2 |  |

O=CN1C(CF)=CC1F

| product | barrier (kJ/mol) | reaction energy (kJ/mol) | kind |
|---|---|---|---|
| O=C/N=C(/C=C/F)CF | 114 ± 3 | -28 ± 3 | ring opening |
| O/C=[N+]1/C(CF)=C[C-]1F | 256 ± 3 | 237 ± 3 | [1,4] hydrogen shift |
| O/C=N/C(F)C=C=CF | 270 ± 3 | 48 ± 3 |  |
| FCC12C=C(F)N1CO2 | 347 ± 3 | 133 ± 3 |  |